[R]C(=C)C=CCC#N (ring closure (ring of 4)): computed barriers for 5 substituents R (gas phase, electronic energies; lowest routes found; ±0.6 kcal/mol)

R = hydroxy: C=C(O)/C=C/CC#N → N#CCC1C=C(O)C1

barrier, kcal/mol
C=C(/C=C/CC#N)C(=O)O → N#CCC1C=C(C(=O)O)C1: 43.4
C=C(/C=C/CC#N)C(=O)OC → COC(=O)C1=CC(CC#N)C1: 43.7
C=C(O)/C=C/CC#N → N#CCC1C=C(O)C1: 45.6
C=C(C=O)/C=C/CC#N → N#CCC1C=C(C=O)C1: 45.9
C=C/C=C/CC#N → N#CCC1C=CC1: 46.3